Calculated barriers for different R in [R]C1CN1 with formic acid (addition) (electronic energies, gas phase; relative to separate molecules; closed-shell steps only; lowest routes found; from a machine-learned potential, ±0.6 kcal/mol)

R = isopropyl: CC(C)C1CN1.O=CO → CC(C)[C@H]1N[C@@H]1C(O)O

| R | barrier (kcal/mol) | reaction energy (kcal/mol) |
|---|---|---|
| chloromethyl | 79 | -4 |
| H | 79 | -7 |
| isopropyl | 83 | -5 |
| trifluoromethoxy | 79 | -5 |
| trifluoromethyl | 80 | -4 |